Calculated reaction energies (electronic energies, gas phase; reactants and products apart; ±1.5 kJ/mol)

product, reaction energy (kJ/mol)

C#[N+][O-].CS
CS/C=N\O	-133
C[SH+]/C=N\[O-]	48
CS.[C-]#[N+]O	61
O/N=C\CS	-140
C#N.C[SH]=O	-117